Lowest calculated barriers found (gas phase, electronic energies; products apart; closed-shell steps only)

From CC(N)=C=C(C)C1CC1
  CC(=N)/C=C(/C)C1CC1   barrier 220 ± 3 kJ/mol   reaction energy -59 ± 3 kJ/mol
  C=C(C#CC)C1CC1.N   barrier 262 ± 3 kJ/mol   reaction energy 71 ± 3 kJ/mol
  CC(=N)/C=C(\C)C1CC1   barrier 287 ± 3 kJ/mol   reaction energy -68 ± 3 kJ/mol
  C=C([NH3+])/[C-]=C(\C)C1CC1   barrier 317 ± 3 kJ/mol   reaction energy 250 ± 3 kJ/mol
  C1=CC1.CC#CC(C)N   barrier 324 ± 3 kJ/mol   reaction energy 233 ± 3 kJ/mol
  C1CC1.CC#CC(C)=N   barrier 335 ± 3 kJ/mol   reaction energy 80 ± 3 kJ/mol
  C.CC(=N)C#CC1CC1   barrier 337 ± 3 kJ/mol   reaction energy 64 ± 3 kJ/mol

---

From O=C1CNC(=O)O1
  O=C1CN=C(O)O1   barrier 240 ± 2 kJ/mol   reaction energy 59 ± 2 kJ/mol
  C=N.O=C=O.[C-]#[O+]   barrier 253 ± 2 kJ/mol   reaction energy 105 ± 2 kJ/mol
  O=C=NCC(=O)O   barrier 271 ± 2 kJ/mol   reaction energy 33 ± 2 kJ/mol
  O=c1[nH]cc(O)o1   barrier 344 ± 2 kJ/mol   reaction energy 90 ± 2 kJ/mol

---

From CC(=S)C(=S)CO
  CC1(S)OCC1=S   barrier 189 ± 2 kJ/mol   reaction energy 49 ± 2 kJ/mol
  C=O.CC(S)=C=S   barrier 193 ± 2 kJ/mol   reaction energy 128 ± 2 kJ/mol
  C=C1SC1(S)CO   barrier 200 ± 2 kJ/mol   reaction energy 50 ± 2 kJ/mol
  CC1(S)S/C1=C/O   barrier 208 ± 9 kJ/mol   reaction energy 46 ± 2 kJ/mol
  CC(=S)C1(S)CO1   barrier 215 ± 2 kJ/mol   reaction energy 73 ± 2 kJ/mol
  CC1SOCC1=S   barrier 284 ± 2 kJ/mol   reaction energy 20 ± 2 kJ/mol